Hydrogen transfer between molecules: 4 computed examples (gas phase, no zero-point energy; relative to the pair in contact; products in contact; ±0.8 kcal/mol)

(reaction energy, barrier; kcal/mol)
C=CC(=O)Cc1ccc(C(F)(F)F)cc1.C=C[O-] | C=C/C([O-])=C/c1ccc(C(F)(F)F)cc1.C=CO | -7 | 5
C=CC(=O)CC1CCC1.[F-] | C=C/C([O-])=C/C1CCC1.F | -1 | 5
C=CC(=O)COC.[OH-] | C=C=C([O-])COC.O | 0 | 8
C=CC(=O)CC(=O)O.O=P([O-])(O)O | C=CC(=O)/C=C(/[O-])O.O=P(O)(O)O | 2 | 16